Calculated reaction energies (electronic energies, gas phase; reactants and products apart; ±3 kJ/mol)

Start: C=NCCOC.CCO
- CCOCNCCOC: energy change -59 kJ/mol
- COCCNCCCO: energy change -85 kJ/mol
- COCC/N=C\C(C)O.[H][H]: energy change +48 kJ/mol

Start: C=NC.C=[O+][O-]
- CN1COOC1: energy change -244 kJ/mol
- C=O.C=[N+](C)[O-]: energy change -253 kJ/mol

Start: N/C=N\CC(N)=O
- NC1(O)CN=CN1: energy change +52 kJ/mol

Start: CCC[C@@](C)(SC)[C@@H](N)O
- CCCC(C)(C=O)SC.N: energy change +49 kJ/mol
- CCCC(C)(C=N)SC.O: energy change +58 kJ/mol
- CCCC(C)(N)C=O.CS: energy change +76 kJ/mol
- CC/C=C(\C)C(N)O.CS: energy change +104 kJ/mol
- CCC/C(C)=C(\N)O.CS: energy change +86 kJ/mol
- CCCC(C)SC.NC=O: energy change +11 kJ/mol
- CCCC(C)SC.N=CO: energy change +56 kJ/mol